Calculated reactions (electronic energies, gas phase; relative to separate molecules)

Reactions of CCP(S)ON.CN1O[Si]1(C)O
1. CCP(=S)(ON)[Si](C)(O)ONC; barrier -6 ± 4 kJ/mol
Reactions of CC(C)(P)C(=O)C=O
1. CC1(C)PC1(O)C=O; barrier 214 ± 3 kJ/mol
2. CC(C)(P)[C]O.[C-]#[O+]; barrier 252 ± 2 kJ/mol
3. CC(C)=P.O=CC=O; barrier 254 ± 2 kJ/mol
4. CC1(C)POCC1=O; barrier 258 ± 9 kJ/mol
5. C=O.CC(C)=P.[C-]#[O+]; barrier 265 ± 3 kJ/mol
Reactions of COC(=O)CC(C(C)=O)C(=O)O
1. COC1(O)CC(C(=O)O)=C(C)O1; barrier 151 ± 2 kJ/mol
2. CO[C@]1(O)C[C@@H](C(C)=O)C(=O)O1; barrier 168 ± 2 kJ/mol
3. COC1=C[C@H](C(=O)O)[C@](C)(O)O1; barrier 212 ± 2 kJ/mol
4. C=C1O[C@](O)(OC)C[C@@H]1C(=O)O; barrier 220 ± 2 kJ/mol
5. COC1=CC(C(C)=O)C(O)(O)O1; barrier 252 ± 2 kJ/mol
6. C=C=O.COC(=O)CC=C(O)O; barrier 273 ± 2 kJ/mol